Calculated relative energies of isomers, kJ/mol (gas phase, no zero-point energy; best shapes found; from a machine-learned potential, ±4 kJ/mol)

| isomer | energy |
|---|---|
| N#Cc1ccc(CO[N+](=O)[O-])cc1 | 0 |
| C=C1C=CC(C#N)=CC1O[N+](=O)[O-] | 131 |
| N#CC1=CC=C2CON3O[C@@H]1[C@@H]2O3 | 190 |